Calculated relative energies of isomers, kJ/mol (gas phase, electronic energies; best shapes found; ±3 kJ/mol)

| isomer | energy |
|---|---|
| C/C=C\C(=N\O)C(C)C | 0 |
| CC(C)C1=C(C(C)O)N1 | 104 |
| CC=C=C(NO)C(C)C | 111 |

---

| isomer | energy |
|---|---|
| C=C1CC[C@H](C)[C@H]1SSN | 0 |
| C#C[C@H](SSN)[C@@H](C)CC | 137 |
| CC1C[C-]2C(C1C)[S+]2SN | 253 |

---

| isomer | energy |
|---|---|
| CCC(=N)C(=O)C(C)F | 0 |
| CCC(=N)/C(=C\F)OC | 111 |
| C/C=C(N)\C(=C/F)OC | 118 |
| CCC1=C(OC)C(F)N1 | 157 |
| CO/C(=C/F)C1(N)CC1 | 167 |

---

| isomer | energy |
|---|---|
| C#C/C(N)=C\C(C)=N | 0 |
| C#C/C(N)=C\C(=C)N | 17 |
| C=C1C(N)=C1C(C)=N | 59 |
| C=C(N)C1=C(N)C1=C | 76 |
| C#CC(N)=C=C(C)N | 85 |
| CC=C=C(N)C#CN | 103 |
| C/C(N)=C1/C=C=C1N | 191 |

---

| isomer | energy |
|---|---|
| CC(=O)/[NH+]=C\C1CC1 | 0 |
| C/C(O)=[NH+]/[C@@H]1[C@H]2C[C@H]21 | 67 |
| CCC=C=[NH+]C(C)=O | 69 |

---

| isomer | energy |
|---|---|
| C[C@H]1[C@H](S)CN1CO | 0 |
| CC(C=S)N(C)CO | 8 |
| CCN(CO)CC=S | 8 |

---

| isomer | energy |
|---|---|
| C=C1OCCN1CF | 0 |
| C=CN(CF)CC=O | 22 |
| CC1=[N+]([CH-]F)CCO1 | 184 |
| C=C1O[CH-]C[NH+]1CF | 346 |

---

| isomer | energy |
|---|---|
| C[C@H]1OC(=O)P[C@H]1O | 0 |
| C[C@H]1O[C@H](P)OC1=O | 26 |
| CC(C=O)OC(=O)P | 37 |
| C[C@H]1OC(=P)O[C@H]1O | 73 |
| C/C(=C\O)OC(=O)P | 79 |
| CC1=COC(O)(P)O1 | 100 |
| CC(C=O)OC(O)=P | 113 |

---

| isomer | energy |
|---|---|
| N/C(Cl)=C(\C#[N+][S-])CF | 0 |
| N=C(Cl)C(=C=NS)CF | 29 |
| FCC1=C(Cl)N/C1=N\S | 72 |

---

| isomer | energy |
|---|---|
| CC(C)(OC(=O)Cl)C1SC1=O | 0 |
| CC(C)(OC(=O)Cl)C(=O)C=S | 9 |
| CC1(C)OC(Cl)OC(=S)C1=O | 34 |
| CC(C)(OC(=O)Cl)C(O)=C=S | 73 |
| CC1(C)OC(O)(Cl)OC1=C=S | 93 |
| CC1(C)OC2(Cl)OSC=C1O2 | 194 |
| CC1(C)OC2(Cl)O[S+]3[CH-]C31O2 | 304 |